Calculated reactions, lowest barriers found (electronic energies, gas phase; products apart; closed-shell steps only)

reaction, barrier, reaction energy (kJ/mol)
C[C@H](ONC#CO)[C@@H](C)S >> CC(=O)C(C)S.N=C=CO  98 ± 3  -198 ± 3
C[C@H](ONC#CO)[C@@H](C)S >> C[C@H](O)[C@@H](C)S.N=C=C=O  226 ± 3  -128 ± 3
C[C@@H]1[C@H](N)[C@H]2C[C@@]12C >> C/C=C(\C)C/C=C/N  248 ± 9  -60 ± 2
C[C@@H]1[C@H](N)[C@H]2C[C@@]12C >> CC(CN)C1(C)C=C1  287 ± 2  101 ± 2
C[C@@H]1[C@H](N)[C@H]2C[C@@]12C >> CC(C=N)C1(C)CC1  307 ± 9  -35 ± 2
C[C@@H]1[C@H](N)[C@H]2C[C@@]12C >> CC[C@]1(C)C[C@@H]1C=N  365 ± 3  -48 ± 2
C[C@@H]1[C@H](N)[C@H]2C[C@@]12C >> C=C1C[C@@H]1[C@@H](N)CC  429 ± 2  28 ± 2
C/C(=C(/N)[O-])c1ccc(C)cc1 >> CC1=CC2[NH2+]C([O-])=C(C)C2=C[CH-]1  215 ± 4  207 ± 4
C/C(=C(/N)[O-])c1ccc(C)cc1 >> C/C([O-])=C(/N)c1ccc(C)cc1  471 ± 4  37 ± 4
CNN1C=C(O)C1 >> C=C(O)/C=N/NC  82 ± 2  -140 ± 2
CNN1C=C(O)C1 >> C=N.OC1C=NC1  165 ± 2  -28 ± 2
CNN1C=C(O)C1 >> CN.OC1=CN=C1  240 ± 9  107 ± 2
CNN1C=C(O)C1 >> CN.O=C1C=NC1  272 ± 2  -78 ± 2
C=C/C=C(\CCC(=O)S)NC >> C=C/C=C(\CCC(O)=S)NC  137 ± 3  12 ± 3
C=C/C=C(\CCC(=O)S)NC >> C=C/C=C1\CCC(O)(S)N1C  181 ± 3  -3 ± 3
C=C/C=C(\CCC(=O)S)NC >> C/C=C\C(C/C=C(\[O-])S)=[NH+]/C  181 ± 3  97 ± 3
O=NC1=CCSCC1 >> C1CC2=NOC2CS1  151 ± 2  1 ± 2
O=NC1=CCSCC1 >> C=CC(CC=S)N=O  303 ± 2  112 ± 2
O=NC1=CCSCC1 >> C=C/C(=C\CS)N=O  323 ± 2  90 ± 2
O=NC1=CCSCC1 >> CC1SCC=C1N=O  374 ± 2  9 ± 2